Calculated reaction energies (electronic energies, gas phase; reactants and products apart; closed-shell steps only; machine-learned potential, ±3 kJ/mol)

reactant: C=C/C=C/C#N.O=[O+][O-]
product: N#C/C=C/C1COOO1
reaction energy: -208 kJ/mol

reactant: C=C/C=C/C#N.O=[O+][O-]
product: C=C[C@H]1OOO[C@@H]1C#N
reaction energy: -188 kJ/mol

---

reactant: Br.N#C/C=C/c1ccncc1
product: N=C(Br)/C=C/c1ccncc1
reaction energy: -30 kJ/mol

reactant: Br.N#C/C=C/c1ccncc1
product: N#CCC(Br)c1ccncc1
reaction energy: -67 kJ/mol

reactant: Br.N#C/C=C/c1ccncc1
product: N#CC(Br)Cc1ccncc1
reaction energy: -53 kJ/mol

---

reactant: CBC#COC.CN(O)C(O)Cl
product: CB[C@H]([C]OC)[C@](O)(Cl)N(C)O
reaction energy: 28 kJ/mol

---

reactant: NC1N=C2NOC=C=C21
product: N=C=NC(N)C#CC=O
reaction energy: -335 kJ/mol

reactant: NC1N=C2NOC=C=C21
product: N/C=N/C1=C=C=CON1
reaction energy: -8 kJ/mol

---

reactant: CN(C)/C=C/C#N.Oc1ccccc1
product: CN(C)/C=C/C(=N)C1C=CC=CC1=O
reaction energy: 56 kJ/mol

reactant: CN(C)/C=C/C#N.Oc1ccccc1
product: CN(C)/C=C/C#N.O=C1C=CC=CC1
reaction energy: 79 kJ/mol

reactant: CN(C)/C=C/C#N.Oc1ccccc1
product: CN(C)/C=C/C(=N)Oc1ccccc1
reaction energy: -22 kJ/mol

reactant: CN(C)/C=C/C#N.Oc1ccccc1
product: CN(C)/C=C/C1=N[C@H]2C=C[C@@H]1C=C2O
reaction energy: 108 kJ/mol

reactant: CN(C)/C=C/C#N.Oc1ccccc1
product: CN(C)/C=C/C=N/C1C=CC=CC1=O
reaction energy: 90 kJ/mol

---

reactant: CS(=O)C(c1ccccc1)c1cccs1
product: [CH2-][S+](O)C(c1ccccc1)c1cccs1
reaction energy: 130 kJ/mol

---

reactant: CCO.N#C/C=C/c1ccc(F)cc1
product: N=C=CC(CCO)c1ccc(F)cc1
reaction energy: 30 kJ/mol

---

reactant: C=CN(C)C.N#C/C=C/CCl
product: CN(C)CCC(C#N)/C=C/Cl
reaction energy: -81 kJ/mol

reactant: C=CN(C)C.N#C/C=C/CCl
product: C=CN(C)CC(C=C=N)CCl
reaction energy: 8 kJ/mol

reactant: C=CN(C)C.N#C/C=C/CCl
product: C/N=C/CC(/C=C/CCl)=N\C
reaction energy: -48 kJ/mol